[R]C=CN(C)C with hydrogen bromide (addition): calculated barriers for 12 substituents R (gas phase, no zero-point energy; relative to separate molecules; lowest routes found; from a machine-learned potential, ±0.7 kcal/mol)

R = isopropenyl: Br.C=C(C)/C=C/N(C)C → C=C(C)C(Br)CN(C)C

| R | barrier (kcal/mol) | reaction energy (kcal/mol) |
|---|---|---|
| methoxy | 20 | -20 |
| phenoxy | 24 | -19 |
| acetoxy | 28 | -18 |
| cyclobutyl | 33 | -17 |
| 4-methylphenyl | 34 | -11 |
| methyl | 35 | -17 |
| phenyl | 35 | -12 |
| trifluoromethoxy | 37 | -14 |
| 2-oxopropyl | 39 | -17 |
| methylsulfinyl | 41 | -11 |
| isopropenyl | 42 | -11 |
| bromo | 42 | -14 |